Computed reactions, easiest found (gas phase, no zero-point energy; reactants and products apart; ±0.8 kcal/mol)

From C#CC(=C)C(=O)C[SiH3]
- C=C=C1C[SiH2]CC1=O: barrier 54.4 kcal/mol, ΔE = -22.2 kcal/mol
- CC1=C=C[SiH2]CC1=O: barrier 55.6 kcal/mol, ΔE = -13.7 kcal/mol

From CN(S)C(=O)Br.O=CC1C=C1S
- CN(S)[C@@](O)(Br)[C@@H]1C(=S)[C@H]1C=O: barrier 27.8 kcal/mol, ΔE = -19.6 kcal/mol
- Br.CN(S)C(=O)C(C#CS)C=O: barrier 41.9 kcal/mol, ΔE = -16.7 kcal/mol
- CN(S)[C@@H](Br)O[C@@H]1C(=S)[C@H]1C=O: barrier 50.6 kcal/mol, ΔE = -3.4 kcal/mol
- CN(S)[C@@H](Br)O[C@H]1C(=S)[C@@H]1C=O: barrier 52.2 kcal/mol, ΔE = -3.6 kcal/mol

From BC#CCC.C#CC(F)SC
- CC/C(C=C=CSC)=C\BF: barrier 13.8 kcal/mol, ΔE = -93.2 kcal/mol
- C=C1C(=C=CC)[BH2-][S+](C)C1F: barrier 35.0 kcal/mol, ΔE = -51.1 kcal/mol